Easiest reactions found, calculated (gas phase, no zero-point energy; reactants and products apart; closed-shell steps only; machine-learned potential)

Reactions of C=C/C(=C/CN)OC

| product | barrier (kcal/mol) | reaction energy (kcal/mol) |
|---|---|---|
| COC1=CCC1CN | 40.7 ± 0.6 | 3.5 ± 0.6 |
| C=C[C-](CCN)[O+]=C | 58.8 ± 0.6 | 40.0 ± 2.1 |
| C=O.CC=C=CCN | 62.7 ± 0.6 | 23.7 ± 0.6 |
| C=CC(=O)C(C)CN | 75.8 ± 0.6 | -22.8 ± 0.6 |
| C/C=C(/OC)C1CN1 | 78.0 ± 0.6 | 8.1 ± 0.6 |
| C=C[C@H](OC)[C@H]1CN1 | 81.3 ± 0.6 | 13.9 ± 0.6 |
| C=C=C=CCN.CO | 86.1 ± 0.6 | 39.2 ± 0.6 |


Reactions of C#C[C@H]1O[C@@H](F)O[C@@H]1C(C)=S

| product | barrier (kcal/mol) | reaction energy (kcal/mol) |
|---|---|---|
| C[C@H]1SC=C=C2O[C@@H](F)O[C@@H]21 | 50.4 ± 0.8 | -2.4 ± 0.8 |
| CC1=C2O[C@H](F)O[C@@H]2C=CS1 | 62.3 ± 0.8 | -37.7 ± 0.8 |
| C/C1=C/OC(F)OC=C=CS1 | 62.9 ± 0.8 | 8.8 ± 0.8 |
| C#C[C@H]1O[C@@H](F)O/C1=C(/C)S | 68.4 ± 0.8 | -0.1 ± 0.8 |
| C#CC(=O)CC(C)=S.O=CF | 80.1 ± 0.8 | 5.0 ± 0.8 |
| C#C[C@@H](OC=O)[C@H](F)C(C)=S | 85.6 ± 0.8 | -1.6 ± 0.8 |


Reactions of CC#CCONCC#CO

| product | barrier (kcal/mol) | reaction energy (kcal/mol) |
|---|---|---|
| CC#CCO[NH2+]CC#C[O-] | 42.6 ± 0.7 | 13.2 ± 0.7 |
| CC#CCO.N=CC#CO | 57.6 ± 0.7 | -23.2 ± 0.7 |
| CC#CCONCC=C=O | 60.5 ± 0.7 | -31.7 ± 0.7 |


Reactions of CBC.ClCC1CO1

| product | barrier (kcal/mol) | reaction energy (kcal/mol) |
|---|---|---|
| CB(C)[C@H]1O[C@@H]1CCl.[H][H] | 28.0 ± 0.6 | -0.7 ± 0.6 |
| C.CBC1(CCl)CO1 | 35.6 ± 0.6 | -4.1 ± 0.6 |
| C.CB[C@H](Cl)[C@H]1CO1 | 37.0 ± 0.6 | -3.2 ± 0.6 |
| COC(CCl)B(C)C | 38.1 ± 0.6 | -33.0 ± 0.6 |
| CB(C)Cl.CC1CO1 | 45.8 ± 0.6 | -40.9 ± 0.6 |
| CC1CO1.CCBCl | 58.2 ± 0.6 | -25.5 ± 0.6 |


Reactions of C=C(C)CSS.C=C=C1OCS1

| product | barrier (kcal/mol) | reaction energy (kcal/mol) |
|---|---|---|
| C=CC1(CC(=C)CSS)OCS1 | 37.2 ± 0.8 | -36.9 ± 0.8 |
| C#CC1(C(C)(C)CSS)OCS1 | 43.3 ± 0.8 | -22.7 ± 0.8 |


Reactions of NC1CO1.O=[O+][O-]

| product | barrier (kcal/mol) | reaction energy (kcal/mol) |
|---|---|---|
| NC1(OOO)CO1 | 22.5 ± 2.1 | -50.5 ± 0.5 |